Computed barriers for different R in [R]C1=CCC1 with nitrone ([3+2] cycloaddition) (gas phase, no zero-point energy; relative to separate molecules; lowest routes found; machine-learned potential, ±0.7 kcal/mol)

R = ethynyl: C#CC1=CCC1.C=[N+](C)[O-] → C#C[C@]12CC[C@H]1ON(C)C2

barrier, kcal/mol
C=[N+](C)[O-].CS(=O)C1=CCC1 → CN1CC2(S(C)=O)CCC2O1: 6.2
C#CC1=CCC1.C=[N+](C)[O-] → C#C[C@]12CC[C@H]1ON(C)C2: 10.9
C1=CCC1.C=[N+](C)[O-] → CN1C[C@H]2CC[C@H]2O1: 11.3
C=[N+](C)[O-].FCC1=CCC1 → CN1C[C@]2(CF)CC[C@@H]2O1: 16.1
C=[N+](C)[O-].ClC1=CCC1 → CN1C[C@]2(Cl)CC[C@@H]2O1: 16.8